Addition, calculated (gas phase, electronic energies; relative to separate molecules; closed-shell steps only; from a machine-learned potential, ±3 kJ/mol)

reaction energy in kJ/mol
C[Si](C)(C)C=N.O=CO | C[Si](C)(C)C(N)OC=O | -73
Cl.N=CC1CO1 | N[C@H](Cl)[C@H]1CO1 | -77
C=C=CCS.FN1CC1=S | C#C[C@H](CS)[C@]1(S)CN1F | -122
C=CO.CC(C)(C)C=N | CC(C)(C)CNCC=O | -79
C=C/C=C/OC.CC(=O)C=N | C=C/C=C/OCN/C=C(/C)O | -52
C=CN(C)C.N=CCN | CN(C)CCNCC=N | -55